Calculated relative energies of isomers, kcal/mol (gas phase, electronic energies; best shapes found; from a machine-learned potential)

isomer,energy
CC(=O)COC(=O)C1CCCO1,0.0
CC(=O)COC(=O)/C=C/CCO,5.7 ± 0.5
C=C1COC(O)(/C=C/CCO)O1,26.9 ± 0.5
CC(=O)COC(O)=C=CCCO,51.5 ± 0.5

isomer,energy
O=C(Cl)C(Cl)C=S,0.0
O=CSC=C(Cl)Cl,2.4 ± 0.5
O=CC1SC1(Cl)Cl,10.4 ± 0.5
ClC1(Cl)O[C@H]2S[C@H]21,27.7 ± 0.5
SC1=CC(Cl)(Cl)O1,29.7 ± 0.5
O=C(Cl)C1[CH-][S+]1Cl,36.8 ± 0.5
[S-]/C=C/[O+]=C(Cl)Cl,61.3 ± 2.1
[S-]C1C=[O+]C1(Cl)Cl,75.1 ± 2.1

isomer,energy
C=C1O[C@](C)(CC)[C@H]1S,0.0
CC[C@@]1(C)O[C@]2(C)S[C@@H]21,1.5 ± 0.6
C=C(C=S)OC(C)CC,2.5 ± 0.6

isomer,energy
C=C1CC(=O)[C@@H](C)[C@@H](C)N1,0.0
C=C1C[C@H](C(C)=O)[C@@H](C)N1,1.2 ± 0.7
CC(=O)[C@@H](C)[C@H]1CC[C]N1,33.4 ± 0.7
C=C1N[C@]1(C)[C@H](C)C(C)=O,34.7 ± 0.7
C[C@H]1N[C]CCC(=O)[C@H]1C,37.9 ± 0.7
C#CN[C@H](C)[C@H](C)C(C)=O,38.2 ± 0.7